Calculated reactions, lowest barriers found (electronic energies, gas phase; relative to separate molecules; products apart, ions in contact; closed-shell steps only; machine-learned potential)

{
 "reactant": "C=C/C(=C\\[SiH2]CC)CCl",
 "reactions_ev": [
  {
   "product": "C/C=C(\\C=[SiH]/CC)CCl",
   "barrier": 1.56,
   "reaction_energy": 0.64,
   "error": 0.03,
   "type": "[1,5] hydrogen shift"
  },
  {
   "product": "CC[SiH2]C1CC=C1CCl",
   "barrier": 1.81,
   "reaction_energy": 0.38,
   "error": 0.03,
   "type": "ring closure (ring of 4)"
  },
  {
   "product": "C/C=C(\\C=[SiH]\\CC)CCl",
   "barrier": 2.48,
   "reaction_energy": 0.64,
   "error": 0.03,
   "type": "[1,5] hydrogen shift"
  },
  {
   "product": "CC[SiH]1CC=C(CCl)C1",
   "barrier": 2.6,
   "reaction_energy": -1.1,
   "error": 0.03
  }
 ]
}
{
 "reactant": "CCCOC(=S)C(C)O",
 "reactions_ev": [
  {
   "product": "C=CC.CC(O)C(=O)S",
   "barrier": 2.06,
   "reaction_energy": 0.66,
   "error": 0.03,
   "type": "loss of propene"
  },
  {
   "product": "C=CC.CC(O)C(O)=S",
   "barrier": 2.87,
   "reaction_energy": 0.73,
   "error": 0.03,
   "type": "loss of propene"
  },
  {
   "product": "CCCO/C(S)=C(/C)O",
   "barrier": 2.95,
   "reaction_energy": 0.54,
   "error": 0.03,
   "type": "[1,3] hydrogen shift"
  },
  {
   "product": "CC(O)C=S.CCC=O",
   "barrier": 3.07,
   "reaction_energy": 0.98,
   "error": 0.03
  },
  {
   "product": "CCCOC(C)C(O)=S",
   "barrier": 3.13,
   "reaction_energy": 0.14,
   "error": 0.03
  },
  {
   "product": "CC1OC1=S.CCCO",
   "barrier": 3.13,
   "reaction_energy": 1.8,
   "error": 0.03
  },
  {
   "product": "C=CC(=S)OCCC.O",
   "barrier": 3.54,
   "reaction_energy": 0.65,
   "error": 0.03,
   "type": "loss of water"
  }
 ]
}
{
 "reactant": "CC1=NCPN1.CC1[C@H](O)[C@H]1O",
 "reactions_ev": [
  {
   "product": "C[C@@H]1[C@H](O)[C@H]1O[C@]1(C)NCPN1",
   "barrier": 1.35,
   "reaction_energy": -0.3,
   "error": 0.04,
   "type": "addition"
  },
  {
   "product": "C/C(=N/CPN)O[C@H]1[C@H](C)[C@@H]1O",
   "barrier": 1.96,
   "reaction_energy": 0.12,
   "error": 0.04
  },
  {
   "product": "CO[C@H]1[C@@H](C)[C@@H]1O.[C]1NCPN1",
   "barrier": 4.49,
   "reaction_energy": 1.67,
   "error": 0.04
  }
 ]
}
{
 "reactant": "CC1C[SiH2]N(SN)S1",
 "reactions_ev": [
  {
   "product": "CC(C[SiH2]N)SN=S",
   "barrier": 1.27,
   "reaction_energy": 0.49,
   "error": 0.09
  },
  {
   "product": "CC1C[SiH2]N=[S+]1.N[S-]",
   "barrier": 1.64,
   "reaction_energy": 1.43,
   "error": 0.09,
   "type": "dissociation"
  },
  {
   "product": "CC(S)C[SiH2]N=S=N",
   "barrier": 1.83,
   "reaction_energy": 0.42,
   "error": 0.09
  },
  {
   "product": "C[C@H]1C[Si@H](NSN)S1",
   "barrier": 2.16,
   "reaction_energy": -1.15,
   "error": 0.02
  }
 ]
}
{
 "reactant": "CC1=NC(F)CC1",
 "reactions_ev": [
  {
   "product": "CC1=CCC=N1.F",
   "barrier": 2.47,
   "reaction_energy": 0.65,
   "error": 0.02,
   "type": "loss of hydrogen fluoride"
  },
  {
   "product": "CC1(F)CCC=N1",
   "barrier": 2.49,
   "reaction_energy": 0.04,
   "error": 0.02,
   "type": "[1,3] shift of a group"
  },
  {
   "product": "CC1=NC=CC1.F",
   "barrier": 2.55,
   "reaction_energy": 0.62,
   "error": 0.02,
   "type": "loss of hydrogen fluoride"
  },
  {
   "product": "CC1=CCC(F)N1",
   "barrier": 3.6,
   "reaction_energy": 0.14,
   "error": 0.02
  },
  {
   "product": "CC1=NCC(F)C1",
   "barrier": 3.79,
   "reaction_energy": 0.12,
   "error": 0.02
  },
  {
   "product": "C/C=C(C)\\N=C\\F",
   "barrier": 4.05,
   "reaction_energy": 0.81,
   "error": 0.02
  }
 ]
}
{
 "reactant": "CN(CF)C(C)(O)S",
 "reactions_ev": [
  {
   "product": "CC(=O)N(C)CF.S",
   "barrier": 1.12,
   "reaction_energy": -0.24,
   "error": 0.03,
   "type": "loss of hydrogen sulfide"
  },
  {
   "product": "C[NH+](CF)C(C)(O)[S-]",
   "barrier": 1.33,
   "reaction_energy": 0.7,
   "error": 0.02,
   "type": "[1,3] hydrogen shift"
  },
  {
   "product": "CC(=O)S.CNCF",
   "barrier": 1.83,
   "reaction_energy": 0.12,
   "error": 0.02
  }
 ]
}